[1,4] hydrogen shift: 6 computed examples (electronic energies, gas phase)

barrier, reaction energy in kcal/mol
CC(=O)C1(C)C[OH+]1>>CC(=[OH+])C1(C)CO1  1.6 ± 0.3  -4.0 ± 0.3
C=C(N)C(F)=C=C=NC>>C=C([NH-])/C(F)=C/C#[N+]C  40.2 ± 0.6  33.4 ± 2.1
COC(=O)C1(C)C[OH+]1>>C[OH+]C(=O)C1(C)CO1  15.6 ± 0.3  14.3 ± 0.3
COC(C=S)CF>>C=[O+]C(CF)C[S-]  52.6 ± 2.1  51.5 ± 2.1
C=C1C=C(N)C1(C)N>>C=C1C=C([NH-])C1(C)[NH3+]  50.4 ± 0.6  35.3 ± 0.6
CCOC(=C=S)OCC>>C/C=[O+]/C(=C/[S-])OCC  33.7 ± 0.7  20.0 ± 2.1